Calculated barriers for different R in [R]C=CC=C with hydrogen cyanide ([4+2] cycloaddition) (gas phase, electronic energies; relative to separate molecules; lowest routes found; from a machine-learned potential, ±0.6 kcal/mol)

R = 2-thienyl: C#N.C=C/C=C/c1cccs1 → C1=CC(c2cccs2)C=NC1

barrier, kcal/mol
C#N.C=CC=C → C1=CCN=CC1: 28
C#CC/C=C/C=C.C#N → C#CCC1C=CCN=C1: 28
C#N.C=C/C=C/c1ccncc1 → C1=CC(c2ccncc2)C=NC1: 28
C#N.C=C/C=C/c1cccs1 → C1=CC(c2cccs2)C=NC1: 29
C#N.C=C/C=C/O → OC1C=CCN=C1: 30
C#N.C=C/C=C/C(C)C → CC(C)C1C=CCN=C1: 31
C#N.C=C/C=C/N(C)C → CN(C)C1C=CCN=C1: 31